Calculated reactions (gas phase, electronic energies; reactants and products apart; closed-shell steps only; ±0.6 kcal/mol)

C=C(N=O)[C:1](N)([OH:2])[O:3]C>>C=C(N=O)[C:1](N)=[O:2].C[OH:3]
broken C1–O3, O2–H4; formed O3–H4
energy change -3 kcal/mol, Ea = 36 kcal/mol

C=C(N=O)[C:1](OC)([NH2:2])[OH:3]>>C=C(N=O)[C:1](OC)=[O:3].[NH3:2]
broken C1–N2, O3–H4; formed N2–H4
energy change -1 kcal/mol, Ea = 44 kcal/mol

C=C(N=O)[C:1](OC)([NH2:2])[OH:3]>>C=C(N=O)[C:1](OC)=[NH:2].[OH2:3]
broken C1–O3, N2–H4; formed O3–H4
energy change +11 kcal/mol, Ea = 50 kcal/mol

C=C(N=O)[C:1](O)([NH2:2])[O:3]C>>C=C(N=O)[C:1](O)=[NH:2].C[OH:3]
broken C1–O3, N2–H4; formed O3–H4
energy change +10 kcal/mol, Ea = 55 kcal/mol


CC(C)(O)/[CH:4]=C/[O:3][C:2](=O)[CH3:1]>>CC(C)(O)[CH2:4]C=[O:3].O=[C:2]=[CH2:1]
broken C1–H5, C2–O3; formed C4–H5
energy change +27 kcal/mol, Ea = 68 kcal/mol

CC(=O)O/C=C/[C:1](C)([CH3:2])[OH:3]>>CC(=O)O/C=C/[C:1](C)=[CH2:2].[OH2:3]
broken C1–O3, C2–H4; formed O3–H4
energy change +11 kcal/mol, Ea = 71 kcal/mol

CC(C)(O)/C=C/[O:3][C:2](=O)[CH3:1]>>CC(C)(O)/C=C/[OH:3].O=[C:2]=[CH2:1]
broken C1–H4, C2–O3; formed O3–H4
energy change +38 kcal/mol, Ea = 75 kcal/mol

CC(=O)O/C=[CH:1]/[C:2](C)(C)[OH:3]>>CC(=O)OC=[C:1]=[C:2](C)C.[OH2:3]
broken C1–H4, C2–O3; formed O3–H4
energy change +27 kcal/mol, Ea = 76 kcal/mol

CC(=O)O/C=[CH:1]/[C:2](C)(C)[OH:3]>>CC(=O)OC=[CH2:1].C[C:2](C)=[O:3]
broken C1–C2, O3–H4; formed C1–H4
energy change +11 kcal/mol, Ea = 83 kcal/mol

CC(=O)O/C=C/[C:1](C)([CH3:2])[OH:3]>>CC(=O)O/C=C/[C:1](C)=[O:3].[CH4:2]
broken C1–C2, O3–H4; formed C2–H4
energy change +6 kcal/mol, Ea = 86 kcal/mol


CC[C:1]1(C)C(N)=C[O:2]1>>CC/[C:1](C)=C(/N)C=[O:2]
broken C1–O2
energy change -28 kcal/mol, Ea = 29 kcal/mol

CC[C:1]1(C)C(N)=C[O:2]1>>CC/[C:1](C)=C(\N)C=[O:2]
broken C1–O2
energy change -27 kcal/mol, Ea = 29 kcal/mol

C[C:3]1([CH2:2][CH3:1])O[CH:4]=C1N>>C[C:3]1=C(N)[CH2:4]O1.[CH2:1]=[CH2:2]
broken C1–H5, C2–C3; formed C4–H5
energy change +29 kcal/mol, Ea = 62 kcal/mol

CC[C:1]1(C)OC=[C:2]1[NH2:3]>>CC[CH:1](C)OC=[C:2]=[NH:3]
broken C1–C2, N3–H4; formed C1–H4
energy change +7 kcal/mol, Ea = 94 kcal/mol


C(C1=C([OH:2])C=NC=CO1)#[CH:1]>>C(=C1OC=CN=CC1=[O:2])=[CH2:1]
broken O2–H3; formed C1–H3
energy change -4 kcal/mol, Ea = 38 kcal/mol

C#C[C:1]1=C(O)C=N[CH:2]=C[O:3]1>>C#C[C:1]1=C(O)C=N[CH:2]1C=[O:3]
broken C1–O3; formed C1–C2
energy change -23 kcal/mol, Ea = 56 kcal/mol

O[C:3]1=C([C:2]#[CH:1])O[CH:5]=[CH:4]N=C1>>O[C@@:3]12C=N[C@H:4]3[C@H:1]4[C:2]1=C2O[C@H:5]43
formed C1–C4, C1–C5, C2–C3
energy change +40 kcal/mol, Ea = 67 kcal/mol

C#C[C:1]1=C(O)C=N[CH:2]=CO1>>C#C[CH:1]1OC=[C:2]=NC=C1O
broken C2–H3; formed C1–H3
energy change +36 kcal/mol, Ea = 100 kcal/mol


C[C@:1]12C[C@H](N1)[C@H](N)[C:2]2=[NH:3]>>C[C@@H:1]1C[C@@H]([C@H](N)[C:2]#[N:3])N1
broken C1–C2, N3–H4; formed C1–H4
energy change -7 kcal/mol, Ea = 93 kcal/mol

C[C@]12C[C@H:1]([NH:2]1)[C@H:3](N)C2=N>>CC1(C(=N)[CH2:3]N)C[CH:1]=[N:2]1
broken C1–C3, N2–H4; formed C3–H4
energy change +5 kcal/mol, Ea = 104 kcal/mol


C/N=N/C=N\[OH:3].OC1N[CH:1]=[C:2]1Cl>>C/N=N/C=N\[O:3][C@@H:1]1N[C@@H](O)[C@H:2]1Cl
broken O3–H4; formed C1–O3, C2–H4
energy change -31 kcal/mol, Ea = 30 kcal/mol

C/N=N/[CH:3]=N\[OH:4].OC1N[CH:1]=[C:2]1Cl>>C/N=N/[C@H:3](N=[O:4])[C@:2]1(Cl)[C@H](O)N[CH2:1]1
broken O4–H5; formed C1–H5, C2–C3
energy change -17 kcal/mol, Ea = 30 kcal/mol

O/N=C\[N:4]=N\[CH3:3].OC1N[CH:1]=[C:2]1Cl>>O/N=C\[N:4](N=[CH2:3])[C@:2]1(Cl)[C@H](O)N[CH2:1]1
broken C3–H5; formed C1–H5, C2–N4
energy change -33 kcal/mol, Ea = 32 kcal/mol

C/[N:3]=[N:4]/C=N\O.O[CH:1]1N[CH:2]=C1Cl>>C[N:3]([CH:2]1N[C:1](O)=C1Cl)[NH:4]/C=N\O
broken C1–H5; formed C2–N3, H5–N4
energy change -30 kcal/mol, Ea = 42 kcal/mol